Calculated reactions (gas phase, no zero-point energy; relative to the pair in contact; products in contact; closed-shell steps only; machine-learned potential, ±0.03 eV)

reactant: C[C:1](CS(=O)(=O)[OH:3])=[CH2:2].[Cl-]
product: C[CH:1]1CS(=O)(=O)[O:3][CH2:2]1.[Cl-]
bonds: broken O3–H4; formed C1–H4, C2–O3
barrier: 2.54 eV
reaction energy: 0.37 eV

reactant: C=C(C)[CH2:1]S(=O)(=[O:2])[OH:4].[Cl-:3]
product: C=C(C)[CH:1]=S(=O)([OH:2])[O-:4].[ClH:3]
bonds: broken C1–H5, O4–H6; formed O2–H5, Cl3–H6
barrier: 2.63 eV
reaction energy: 1.90 eV